[1,5] hydrogen shift, calculated (gas phase, no zero-point energy; closed-shell steps only; from a machine-learned potential)

barrier, reaction energy in kJ/mol
C=C(OC)/C(=C\P)C(=O)F | CO/C(C)=C(/C=P)C(=O)F | 102 ± 3 | 0 ± 3
C[C+](C)Cc1ccccc1 | C=C(C)CC1=C[CH+]C=CC1 | 130 ± 2 | +61 ± 2
COC#C/C(=C/S)C(N)=O | COC#C/C(C=S)=C(\N)O | 19 ± 3 | +8 ± 3
CC1=CCCC(C)=C1C | CC1=C(C)C(C)CC=C1 | 190 ± 2 | +3 ± 2
Cc1nccnc1CCl | C=C1N=CCN=C1CCl | 332 ± 3 | +110 ± 3
CC(=O)C[C+](C)C | C=C(C)CC(C)=[OH+] | 10 ± 1 | -41 ± 1
C=C=C1N=C(F)CC1O | C=CC1=NC(F)=CC1O | 319 ± 3 | -32 ± 3
FC(Cl)c1ccc(C(F)(F)F)cc1 | FC(Cl)=C1C=CC(C(F)(F)F)C=C1 | 408 ± 4 | +109 ± 4
FC1(Br)CC/C1=C(/S)C=S | FC1(Br)CC=C1/C(S)=C\S | 125 ± 3 | +23 ± 3
CC1N=C(F)C=C(S)O1 | CC1=NC(F)=CC(S)O1 | 217 ± 3 | +3 ± 3
C=C1CNCC=C(CCl)C1=O | CC1=C([O-])C(CCl)=CC=[NH+]C1 | 221 ± 3 | +74 ± 9
C=C=C1C=NCCC1Br | C=CC1=CN=CCC1Br | 266 ± 3 | -62 ± 3
Nc1nnc(N)[nH]1 | NC1=NC(N)N=N1 | 240 ± 2 | +78 ± 2
CC1=CCC=C1C(C)(F)F | CC1=C(C(C)(F)F)C=CC1 | 129 ± 3 | +6 ± 3
C=C/N=C1\CCOCC1[SiH3] | C/C=N/C1=CCOCC1[SiH3] | 279 ± 3 | -7 ± 3